Calculated reactions, lowest barriers found (electronic energies, gas phase; products apart; closed-shell steps only; machine-learned potential, ±0.6 kcal/mol)

Reactions of O=C(O)C[C@H]1C[C@H]1Br
* C=C(CBr)CC(=O)O, energy change -10 kcal/mol   activation energy 72 kcal/mol
* C[C@H]1C[C@H]1Br.O=C=O, energy change -5 kcal/mol   activation energy 77 kcal/mol
* O=C(O)/C=C/CCBr, energy change -9 kcal/mol   activation energy 82 kcal/mol